Calculated reactions and barriers (gas phase, no zero-point energy; products apart; ±0.8 kcal/mol)

CO[C@:1]([C@@H]1CCN1C=S)([CH3:2])[Cl:3] → CO[C:1](C1CCN1C=S)=[CH2:2].[ClH:3] (loss of hydrogen chloride): broken C1–Cl3, C2–H4; formed Cl3–H4; barrier 47 kcal/mol, ΔE 19 kcal/mol

CO[C@](C)(Cl)[C@@H]1C[CH2:1][N:2]1[CH:3]=S → CO[C@](C)(Cl)[C@@H]1C[CH:1]=[N:2]1.S=[CH2:3] (fragmentation): broken C1–H4, N2–C3; formed C3–H4; barrier 84 kcal/mol, ΔE 41 kcal/mol

CO[C@@:1](Cl)([CH3:2])[C@@H:3]1CC[N:4]1C=S → CO[C@@:1]1(Cl)[C@H:3]([CH3:2])CC[N:4]1C=S (rearrangement): broken C1–C2, C3–N4; formed C1–N4, C2–C3; barrier 89 kcal/mol, ΔE -19 kcal/mol